Calculated relative energies of isomers, kJ/mol (gas phase, electronic energies; best shapes found; ±3 kJ/mol)

isomer,energy
C[C@@]1(C=N)NCN[C@]1(S)CF,0
C=N[C@@]1(CF)S[C@@H](N)[C@]1(C)N,15
C=N[C@](S)(CF)[C@@](C)(N)C=N,44

isomer,energy
C=C(C)C(=O)SN(P)C(C)=O,0
CC1=COC(C)(NP)OC1=S,17
CC1=NS/C(=C(\C)COP)O1,60
C[C@H]1CO[C@](C)(N=P)OC1=S,75
C/C(=N\P)OC(=S)C1(C)CO1,150
C=C1O/C(=C(/C)CO)SN1P,160
CC1=C2OC(C)(OC1)N(P)S2,194